Ring closure (ring of 4), calculated barrier and reaction energy (gas phase, electronic energies; closed-shell steps only; machine-learned potential, ±0.6 kcal/mol)

(barrier, reaction energy; kcal/mol)
CO/C(C)=C(\OC)C(=N)CN>>COC1=C(CN)NC1(C)OC  40  14
C=C(Cl)/C(O)=C(/CF)ON>>NOC1(CF)CC(Cl)=C1O  42  0
CC/C=C/C(C)=C1CC1>>CCC1C=C(C)C12CC2  44  1
C=CC(=N)C(=N)CC>>CCC(=N)C1=CCN1  48  17
C=C=C/C(=C\C)C(C)=S>>C=C1C=C(C(C)=S)C1C  36  -9
CCC1=C(C(F)=C=O)CC1>>CCC12CCC1=C(F)C2=O  30  9
N=N/C(C(=O)Cl)=C(/O)S>>O=C(Cl)C1=NNC1(O)S  37  19
CC1C=C/C(=C\Cl)C(=O)C1>>C[C@H]1CC(=O)C2=C[C@H]1[C@H]2Cl  89  60
CC(=C=O)/C(N)=C/N>>CC1=C(N)C(N)C1=O  19  -10
CC1=CC(=C=O)OCCO1>>CC12C=C(OCCO1)C2=O  43  28